Calculated start, saddle point and product (gas phase, electronic energies; machine-learned potential, ±2 kJ/mol)

NOCCC=C=S → [S-]C1=CCCO[NH2+]1 (ring closure (ring of 6))

Start (Å)
N -1.27 0.11 1.30
O -1.46 0.96 0.16
C -0.62 0.51 -0.89
C 0.87 0.63 -0.57
C 1.56 -0.63 -0.10
C 0.99 -1.80 0.06
S 0.34 -3.20 0.24
H -2.17 -0.34 1.43
H -1.18 0.77 2.07
H -0.87 1.17 -1.72
H -0.88 -0.51 -1.17
H 1.00 1.42 0.17
H 1.39 0.97 -1.47
H 2.63 -0.59 0.08

Saddle point (Å), 18 kJ/mol above the start
N -1.19 -0.33 0.84
O -1.46 0.83 0.08
C -0.54 0.81 -1.01
C 0.91 0.73 -0.56
C 1.34 -0.59 0.02
C 0.64 -1.43 0.77
S 0.33 -2.73 1.64
H -1.90 -1.03 0.63
H -1.28 -0.07 1.81
H -0.73 1.75 -1.53
H -0.77 -0.02 -1.68
H 1.09 1.55 0.15
H 1.53 0.93 -1.43
H 2.36 -0.91 -0.15

Product (Å), -20 kJ/mol from the start
N -1.06 -0.54 0.79
O -1.29 0.74 0.23
C -0.51 0.86 -0.98
C 0.96 0.78 -0.66
C 1.26 -0.45 0.14
C 0.34 -1.14 0.83
S 0.25 -2.55 1.75
H -1.67 -1.24 0.33
H -1.35 -0.49 1.76
H -0.82 1.82 -1.39
H -0.81 0.06 -1.66
H 1.26 1.69 -0.14
H 1.51 0.76 -1.61
H 2.28 -0.82 0.17

Bond lengths, start to saddle to product (Å; atoms in order): N1–C6 3.21, 2.13, 1.53